Loss of ketene, calculated (gas phase, electronic energies; products apart; closed-shell steps only; ±0.6 kcal/mol)

barrier, reaction energy in kcal/mol
CCC(F)C(C)=O>>C=C=O.CCCF  91.8  28.9
CCC#CN(O)C(C)=O>>C=C=O.CCC=C=NO  53.9  23.7
C=C(O)C(C)N(C)CC=N>>C=C=O.CCN(C)CC=N  95.0  19.4
CC(=O)OC#CC(C)O>>C=C=O.CC(O)C=C=O  43.4  1.7